Loss of methanol, calculated reaction energy (gas phase, no zero-point energy; products apart; closed-shell steps only)

reaction energy in kcal/mol
COC/C(CS)=C(/C)S | C=C(CS)C(C)=S.CO | +10.0 ± 0.6
CCC(CO)(NCCl)OC | CC/C(CO)=N\CCl.CO | +15.3 ± 0.7
COC(N)(O)O | CO.N=C(O)O | +11.6 ± 0.4
CC/C(C)=N/C(C)(C)OC | C=C(CC)N=C(C)C.CO | +15.6 ± 0.7
COC(N)OCC=O | CO.N=COCC=O | +13.3 ± 0.6
CO[C@@H]1N[C@](C)(OC)N1 | CO.COC1(C)N=CN1 | +21.3 ± 0.6
COCNCCC=O | C=NCCC=O.CO | +14.5 ± 0.6
CCOC(C)OC | C=COCC.CO | +20.6 ± 0.3
CC[Si@]1(C)CCCC[C@@H]1OC | CC[Si]1(C)C=CCCC1.CO | +11.4 ± 0.8
CO[C@H](C)[C@@H](C)SC | C=CC(C)SC.CO | +17.1 ± 0.6
CO/C(C)=C(\Cl)C[SiH3] | C=C=C(Cl)C[SiH3].CO | +31.5 ± 0.6
C=C(SCCC)C(S)CO | C=C(C=S)SCCC.CO | +25.4 ± 0.7